Calculated relative energies of isomers, kJ/mol (gas phase, electronic energies; best shapes found; machine-learned potential, ±3 kJ/mol)

[O-]C(O)c1ccc(Cl)cc1 < [O-]/C=C1/C=CC(Cl)=CC1O < O=CC1(O)C=C[C-](Cl)C=C1
0, 17, 97

CS/C(C)=C(/F)c1ccc[nH]1 < CS/C(C)=C(/F)C1=NC=CC1 < CS/C(C)=C(/F)C1C=CC=N1 < CS/C(C)=C(/F)C1C=CN=C1 < CS/C(C)=C(/F)C1C=C[C]N1
0, 83, 88, 99, 235

B/N=C(F)\C(O)=C\C < BN=C(F)/C(O)=C/C < B/N=C(F)/C(O)=C\C < BN1C(F)=C(O)C1C < BN(CC)C(F)=C=O < BN([C]F)C(C)C=O < [BH3-][N+]1=C(F)C(O)=C1C
0, 11, 13, 85, 90, 159, 312

CC(S)C1=CCCCO1 < C=CCCC(=O)C(C)S < C[C@@H]1S[C@@H]2CCCO[C@@H]12 < C[C@@H]1S[C@H]2CCCO[C@H]12
0, 11, 28, 33